[R]COC(=O)OC with cyanomethanide (hydrogen transfer between molecules): calculated barriers for 8 substituents R (gas phase, no zero-point energy; relative to the pair in contact; lowest routes found; ±0.8 kcal/mol)

R = difluoromethyl: COC(=O)OCC(F)F.[CH2-]C#N → CC#N.[CH2-]OC(=O)OCC(F)F

barrier, kcal/mol
COC(=O)OCCl.[CH2-]C#N → CC#N.[CH2-]OC(=O)OCCl: 16.7
COC(=O)OCO.[CH2-]C#N → CC#N.[CH2-]OC(=O)OCO: 21.2
COC(=O)OCCO.[CH2-]C#N → CC#N.[CH2-]OC(=O)OCCO: 22.3
C#CCOC(=O)OC.[CH2-]C#N → C#CCOC(=O)O[CH2-].CC#N: 23.4
C=CCOC(=O)OC.[CH2-]C#N → C=CCOC(=O)O[CH2-].CC#N: 23.9
COC(=O)OCBr.[CH2-]C#N → CC#N.[CH2-]OC(=O)OCBr: 24.3
COC(=O)OCCC(C)=O.[CH2-]C#N → CC#N.[CH2-]OC(=O)OCCC(C)=O: 25.2
COC(=O)OCC(F)F.[CH2-]C#N → CC#N.[CH2-]OC(=O)OCC(F)F: 26.1